Loss of fluoromethane, calculated barrier and reaction energy (electronic energies, gas phase; products apart; closed-shell steps only; machine-learned potential, ±2 kJ/mol)

barrier, reaction energy in kJ/mol
CO/C(S)=C/C(=O)CF>>CF.COC(=S)C=C=O  254  64
CO/C(F)=N/C(O)O>>CF.O=C=NC(O)O  316  8
CSC1(F)[C@@H](C)N(C)[C@@H]1C>>CF.C[C@@H]1C(=S)[C@@H](C)N1C  351  99
COCSCF>>CF.COC=S  319  36
CNC(F)CCl>>CF.N=CCCl  406  99
CC(C)=NCCF>>C=NC(=C)C.CF  349  120